Calculated barriers for different R in [R]CN with ethanol (gas phase, no zero-point energy; relative to separate molecules; closed-shell steps only; lowest routes found; ±0.02 eV)

R = fluoro: CCO.NCF → CCNCF.O

barrier, eV
CCO.CS(=O)(=O)CN → CCNCS(C)(=O)=O.O: 3.46
CCO.NCO → CCNCO.O: 3.53
CCO.NCF → CCNCF.O: 3.59
CCO.N#CCN → CCNCC#N.O: 3.43
CCO.CN → CCNC.O: 3.39